Isomers by computed energy, kJ/mol (gas phase, electronic energies; best shapes found; machine-learned potential)

isomer,energy
C#CN=C=C=C=C=O,0
O=C1C#CC2=NC2=C1,89 ± 9
C#CN=C1C2=C1C2=O,108 ± 9
O=C=C1C#CN=C=C1,117 ± 9
O=C=C=C=C1C=C=N1,285 ± 9

isomer,energy
C=CCNOC(=O)C=C,0
C=CC1(O)CC=CNO1,16 ± 3
C=CC(=C)ONCC=O,74 ± 3
C=C[C@@]12C[C@@H](CNO1)O2,86 ± 3
C=CC1=CC(CNO)O1,133 ± 3
C=C=C1CC(CNO)O1,184 ± 3

isomer,energy
C/N=C1\C=CC(C)=N1,0
C=NC1=CCC(C)=N1,2 ± 2
C=NC1=NC(C)=CC1,3 ± 2
C=NC1C=CC(C)=N1,21 ± 2
CC1=NC2=NCC1C2,272 ± 2

isomer,energy
C=C=C(O)/C(C)=N/NC,0
C=C1C(O)=C(C)N1NC,53 ± 3
C#C/C(O)=C(/C)NNC,66 ± 3

isomer,energy
C=CCNSC(=O)OO,0
CC1CN1SC(=O)OO,45 ± 3
[CH2-]/[N+](=C\C)SC(=O)OO,159 ± 3

isomer,energy
C[C@@]12C[C@@H](CO1)CS2,0
CC1=CC(CO)CS1,25 ± 2
C=C1CC(CO)CS1,36 ± 2
CC(=O)CC1CSC1,42 ± 2
CC1=CC(CS)CO1,51 ± 2
C=C1CC(CS)CO1,63 ± 2
CC1=[O+]CC(C[S-])C1,251 ± 2